Computed activation energies (electronic energies, gas phase; closed-shell steps only)

{"reactant": "CC1(SN)C=N1", "reactions_kcal_mol": [{"product": "CC(C#N)SN", "barrier": 39.0, "error": 2.0}, {"product": "[C-]#[N+]C(C)SN", "barrier": 39.1, "error": 0.5}, {"product": "C=C(C=N)SN", "barrier": 41.7, "error": 2.0}, {"product": "CC12CN1S2=N", "barrier": 47.9, "error": 0.4}, {"product": "CC1=NC1SN", "barrier": 48.0, "error": 0.4, "type": "[1,3] shift of a group"}]}
{"reactant": "CC([BH2-][N+]1=CP(C)C1Cl)=C=N", "reactions_kcal_mol": [{"product": "C/P=C\\[N+]([BH2-]C(C)=C=N)=C\\Cl", "barrier": 33.9, "error": 0.8, "type": "ring opening"}, {"product": "C/P=C/[N+]([BH2-]C(C)=C=N)=C\\Cl", "barrier": 35.7, "error": 0.8, "type": "ring opening"}, {"product": "CC([BH2-]N1C=P(C)=C1Cl)C#[NH+]", "barrier": 48.8, "error": 0.8, "type": "[1,4] hydrogen shift"}, {"product": "C#[N+][BH2-]C(C)=C=N.C/P=C\\Cl", "barrier": 61.0, "error": 2.2, "type": "retro-[2+2] cycloaddition"}, {"product": "CP1C=[N+]2[BH2-][C@@]2(C)C(=N)[C@H]1Cl", "barrier": 82.8, "error": 2.1}]}
{"reactant": "CC/C(C)=C/C(O)CC", "reactions_kcal_mol": [{"product": "C=C.CCC(C)/C=C\\O", "barrier": 65.6, "error": 0.4, "type": "loss of ethylene"}, {"product": "CC[C@@H](C)[C@H]1O[C@@H]1CC", "barrier": 72.5, "error": 0.4}, {"product": "CC[C@@H](C)[C@H]1O[C@H]1CC", "barrier": 76.7, "error": 0.4}, {"product": "C=C(/C=C\\CC)CC.O", "barrier": 77.4, "error": 0.4, "type": "loss of water"}, {"product": "CC.CC/C(C)=C/C=O", "barrier": 89.7, "error": 0.4, "type": "loss of ethane"}, {"product": "CC[C@@]1(C)CC[C@H](O)C1", "barrier": 104.3, "error": 0.4}]}
{"reactant": "CC(C)(C)OC(C)(C)Cl", "reactions_kcal_mol": [{"product": "C=C(C)OC(C)(C)C.Cl", "barrier": 29.2, "error": 0.6, "type": "loss of hydrogen chloride"}, {"product": "C=C(C)C.CC(C)(O)Cl", "barrier": 57.1, "error": 0.6}, {"product": "CC(CCl)OC(C)(C)C", "barrier": 65.2, "error": 0.7}]}